Computed reactions, easiest found (electronic energies, gas phase; relative to separate molecules; from a machine-learned potential, ±0.8 kcal/mol)

Reactant: C/C=C1\ON1C.[SiH3]/C=C/CS
Product: C=C[C@]1([C@H](C[SiH3])CS)ON1C
Barrier: 34.1 kcal/mol
Reaction energy: -28.4 kcal/mol